Computed reactions, easiest found (electronic energies, gas phase; products apart; machine-learned potential)

Reactions of N[C@]1(SCF)CO[C@@H]1Cl
1. FCS.N=C1COC1Cl; energy change 98 ± 3 kJ/mol   barrier 212 ± 3 kJ/mol
2. C=C(N)SCF.O=CCl; energy change -3 ± 3 kJ/mol   barrier 233 ± 9 kJ/mol  (retro-[2+2] cycloaddition)
3. NC(C=O)(CCl)SCF; energy change -60 ± 3 kJ/mol   barrier 295 ± 3 kJ/mol